Easiest reactions found, calculated (gas phase, no zero-point energy; reactants and products apart; closed-shell steps only)

# CNC(SN=O)C(C)=S
- C=C1SONSC1NC: Ea = 40 ± 1 kcal/mol, ΔE 12 ± 1 kcal/mol
- C=C1SN(O)SC1NC: Ea = 41 ± 1 kcal/mol, ΔE 3 ± 1 kcal/mol
- CN/C(SN=O)=C(\C)S: Ea = 57 ± 1 kcal/mol, ΔE 1 ± 1 kcal/mol


# CC#CO[C@H](C)[C@@H](O)C=S
- C=C=C1O[C@H](C)[C@@H](O)[C@H]1S: Ea = 17 ± 1 kcal/mol, ΔE -22 ± 1 kcal/mol
- C=COC#CC.O/C=C/S: Ea = 54 ± 1 kcal/mol, ΔE 28 ± 1 kcal/mol
- C/C=C1\O[C@H](C)[C@H](C=S)O1: Ea = 58 ± 1 kcal/mol, ΔE -35 ± 1 kcal/mol
- C=CC(O)C=S.CC#CO: Ea = 67 ± 1 kcal/mol, ΔE 21 ± 1 kcal/mol


# C=C=N[C]C1=C(C)C1
- [C-]#[N+]C(=C)CC#CC: Ea = 28 ± 1 kcal/mol, ΔE -59 ± 1 kcal/mol
- C=C1N=C1C1=C(C)C1: Ea = 38 ± 1 kcal/mol, ΔE -19 ± 1 kcal/mol
- C#CN=C=C1CC1C: Ea = 41 ± 1 kcal/mol, ΔE -27 ± 1 kcal/mol
- CC1=C=C1.[C-]#[N+]C=C: Ea = 44 ± 1 kcal/mol, ΔE 6 ± 1 kcal/mol


# C/C=N/CC(C)(C=O)CC
- C=NC(C)O/C=C(/C)CC: Ea = 47 ± 1 kcal/mol, ΔE 16 ± 1 kcal/mol


# C=C(/C=C(\F)CC=O)NC
- C/N=C(C)\C=C(/F)CC=O: Ea = 64 ± 1 kcal/mol, ΔE -1 ± 1 kcal/mol


# C=C=CC(N)S.CSC(O)CO
- CS[C@H](O)CO/C(C)=C/[C@H](N)S: Ea = 74 ± 2 kcal/mol, ΔE -30 ± 1 kcal/mol


# C=C(C(C)C)C(C)N=C=CO
- C=C(C(C)C)C(C)/N=C/C=O: Ea = 50 ± 1 kcal/mol, ΔE -23 ± 1 kcal/mol
- CC(C)[C@H]1CC(C=O)=N[C@@H]1C: Ea = 54 ± 1 kcal/mol, ΔE -48 ± 1 kcal/mol
- C=O.[C-]#[N+]C(C)C(=C)C(C)C: Ea = 65 ± 1 kcal/mol, ΔE 4 ± 1 kcal/mol
- C#C/N=C(/C)C(=C)C(C)C.O: Ea = 77 ± 1 kcal/mol, ΔE 9 ± 1 kcal/mol


# N/C=C(/F)S.S=NC#CS
- NC(C(F)=S)N(S)C#CS: Ea = -1 ± 2 kcal/mol, ΔE -33 ± 2 kcal/mol
- N/C=C(/F)SSN=C=CS: Ea = 10 ± 2 kcal/mol, ΔE -51 ± 2 kcal/mol
- N=CC(F)(S)SNC#CS: Ea = 12 ± 2 kcal/mol, ΔE -30 ± 2 kcal/mol
- N[C@H]1SN=C=C(S)[C@@]1(F)S: Ea = 12 ± 2 kcal/mol, ΔE -36 ± 2 kcal/mol


# O=C1C(Cl)=NC1O
- O=C=C(Cl)/N=C/O: Ea = 28 ± 1 kcal/mol, ΔE -4 ± 1 kcal/mol
- O=C=C(Cl)/N=C\O: Ea = 42 ± 1 kcal/mol, ΔE -1 ± 1 kcal/mol
- O=C1C=NC1(O)Cl: Ea = 68 ± 1 kcal/mol, ΔE 1 ± 1 kcal/mol


# C1=C2[N-][NH+]12.O=C=NCBr
- BrC/N=C1/OC2=CNN21: Ea = 10 ± 1 kcal/mol, ΔE -26 ± 1 kcal/mol


# CC1CC[O+]=C1[BH2-]Br
- C[C@H]1CCO[C@H]1BBr: Ea = 5 ± 1 kcal/mol, ΔE -10 ± 1 kcal/mol
- BC1=C(C)CCO1.Br: Ea = 38 ± 1 kcal/mol, ΔE 32 ± 1 kcal/mol
- CC1([BH2-]Br)C=[O+]CC1: Ea = 39 ± 1 kcal/mol, ΔE 6 ± 1 kcal/mol


# CCSCOC#N
- CCSCN=C=O: Ea = 32 ± 1 kcal/mol, ΔE -26 ± 1 kcal/mol
- C=C.N#COCS: Ea = 73 ± 1 kcal/mol, ΔE 26 ± 1 kcal/mol
- CC1SCOC1=N: Ea = 83 ± 1 kcal/mol, ΔE -21 ± 1 kcal/mol
- CCSOCC#N: Ea = 98 ± 1 kcal/mol, ΔE 4 ± 1 kcal/mol